Computed reactions and their energies (electronic energies, gas phase; products apart; from a machine-learned potential, ±0.6 kcal/mol)

reaction, reaction energy (kcal/mol)
C=C(CCF)[C-]1C2O[S+]12 >> C=C(CCF)C(=S)C=O  -25.8
C=C(CCF)[C-]1C2O[S+]12 >> FCCC1=C2SOC2C1  +38.8
C=C(CCF)[C-]1C2O[S+]12 >> C=CC(=C)[C-]1C2O[S+]12.F  +10.8